Loss of hydrogen chloride, calculated reaction energy (gas phase, electronic energies; reactants and products apart; closed-shell steps only; from a machine-learned potential)

(reaction energy; kcal/mol)
ClC1=CCNN1.FC1(Cl)NOO1 | Cl.Clc1cc[nH]n1.O=C(F)NO | -113.8 ± 0.8
C=N[C@H]1N[C@]1(O)Cl | C=NC1NC1=O.Cl | 11.3 ± 0.5
C[C@H]1C[C@@](O)(Cl)O1 | CC1C=C(O)O1.Cl | 26.9 ± 0.5
S[C@H]1CC[C@H](Cl)O1 | Cl.SC1CC=CO1 | 20.1 ± 0.5
CC(C)CC(C)(Cl)CF | C/C(=C\C(C)C)CF.Cl | 18.5 ± 0.6
CC(C)CC(C)(Cl)CF | C=C(CF)CC(C)C.Cl | 20.4 ± 0.6
C=C1NCC1N(C)Cl | C=NC1CNC1=C.Cl | -8.7 ± 0.6
CC(C)CC(C)(Cl)CF | C/C(=C\F)CC(C)C.Cl | 17.3 ± 0.6
BNCC(P)=C=CCl | BN/C=C(/P)C#C.Cl | 6.8 ± 0.6
FC(Cl)PCl | Cl.F/C=P/Cl | 16.3 ± 0.3
[SiH3]C1(Cl)CO1 | Cl.[SiH2]=C1CO1 | 42.8 ± 0.4
FC(Cl)PCl | Cl.FC(=P)Cl | 33.6 ± 0.4